Easiest reactions found, calculated (gas phase, no zero-point energy; products apart; machine-learned potential)

reaction, reaction energy, barrier (kcal/mol)
S=C1OCCC1(Cl)Br>>Br.S=C1OCC=C1Cl,11.4 ± 0.6,50.6 ± 2.1
S=C1OCCC1(Cl)Br>>Cl.S=C1OCC=C1Br,9.9 ± 0.6,57.7 ± 0.6
S=C1OCCC1(Cl)Br>>O=CCC(Cl)(Br)C=S,13.9 ± 0.6,82.7 ± 0.7
S=C1OCCC1(Cl)Br>>S=C1OCC1(Cl)CBr,11.9 ± 0.6,86.9 ± 0.6